Easiest reactions found, calculated (gas phase, no zero-point energy; products apart; machine-learned potential, ±3 kJ/mol)

**CCNC(N)(O)C#CCOF**
* C#CCOF.CCNC(N)=O, activation energy 158 kJ/mol; ΔE -42 kJ/mol
* CCNC(N)(O)C#CC=O.F, activation energy 169 kJ/mol; ΔE -304 kJ/mol
* CCNC(=N)C#CCOF.O, activation energy 174 kJ/mol; ΔE 12 kJ/mol
* CC/N=C(\N)C#CCOF.O, activation energy 181 kJ/mol; ΔE 21 kJ/mol
* CCNC(N)(O)C#COCF, activation energy 223 kJ/mol; ΔE -260 kJ/mol